Calculated reactions and barriers (gas phase, electronic energies; products apart; machine-learned potential, ±9 kJ/mol)

CC[C@@H](CN=[S:1])[C@](C)(S)[CH:2]=O>>CC[C@H]1C[N+]#[SH:1]=[C:2]([O-])[C@@]1(C)S
broken C2–H3; formed S1–C2, S1–H3
ΔE 37 kJ/mol; barrier 134 kJ/mol

CC[C@@H](CN=S)[C@](C)([SH:1])[CH:2]=[O:3]>>CC[C@@H](CN=S)[C@]1(C)[S:1][C@@H:2]1[OH:3]
broken S1–H4; formed S1–C2, O3–H4
ΔE 15 kJ/mol; barrier 186 kJ/mol

CC[C@H]([C@](C)(S)C=O)[CH2:1]N=[S:2]>>CC[C@H]([C@](C)(S)C=O)/[CH:1]=N/[SH:2]
broken C1–H3; formed S2–H3
ΔE -82 kJ/mol; barrier 219 kJ/mol

C[CH2:1][C@@H:2](CN=S)[C@:3](C)(S)C=[O:4]>>C/[C:3](S)=C/[OH:4].C/[CH:1]=[CH:2]/CN=S
broken C1–H5, C2–C3; formed O4–H5
ΔE 115 kJ/mol; barrier 238 kJ/mol

CC[C@@H](CN=S)[C@:1](C)([SH:2])[CH:3]=O>>CCC(CN=S)[C:1](C)=[S:2].O=[CH2:3]
broken C1–C3, S2–H4; formed C3–H4
ΔE 101 kJ/mol; barrier 305 kJ/mol

CC[C@@H](CN=S)[C@]([CH3:1])([SH:2])[CH:3]=[O:4]>>CC[C@@H](CN=S)[C@]1([CH3:1])[S:2][C@H:3]1[OH:4]
broken C1–H5, S2–H6; formed C1–H6, S2–C3, O4–H5
ΔE 14 kJ/mol; barrier 321 kJ/mol